Easiest reactions found, calculated (electronic energies, gas phase; relative to separate molecules; closed-shell steps only; ±2 kJ/mol)

reaction, reaction energy, barrier (kJ/mol)
CC(Br)CC#N.NO>>CC(Br)CC(=N)ON  -47  209
CC(Br)CC#N.NO>>CC(Br)C[C]NNO  +222  331